Easiest computed reactions found for N=C=NCF, by partner (gas phase, electronic energies; relative to separate molecules; closed-shell steps only; machine-learned potential, ±0.6 kcal/mol)

- trimethylamine → C[N+](C)(C)/C([NH-])=N/CF (barrier 7.8 kcal/mol, reaction energy -2.2 kcal/mol)
- methanethiol → CS/C(N)=N\CF (barrier 29.8 kcal/mol, reaction energy -22.6 kcal/mol)
- cyclopentadiene → N=C(/N=C\F)C1CC=CC1 (barrier 30.0 kcal/mol, reaction energy -21.8 kcal/mol)
- furan → FC/N=C1/N[C@H]2C=C[C@@H]1O2 (barrier 33.4 kcal/mol, reaction energy -1.6 kcal/mol)
- hydroxylamine → N=C(NCF)ON (barrier 34.6 kcal/mol, reaction energy -27.6 kcal/mol)
- nitrone → CN(CN=C=N)OCF (barrier 57.6 kcal/mol, reaction energy -18.5 kcal/mol)